Calculated start, saddle point and product (gas phase, no zero-point energy; machine-learned potential, ±0.5 kcal/mol)

FCC1=CCO1 → C=CC(=O)CF (ring opening)

Reactant (Å):
F 0.9 2.2 -0.9
C 0.6 1.6 0.3
C 0.1 0.2 0.0
C -0.2 -0.6 -1.0
C -0.7 -1.6 0.1
O -0.3 -0.6 1.1
H 1.5 1.5 0.9
H -0.1 2.2 0.8
H -0.1 -0.6 -2.0
H -1.7 -1.8 0.1
H -0.1 -2.5 0.2

Transition state (Å), 27 kcal/mol above it:
F 1.8 1.6 0.1
C 0.4 1.6 0.2
C -0.1 0.3 -0.0
C 0.4 -0.9 -0.5
C -0.7 -1.7 -0.0
O -1.4 0.1 0.3
H 0.1 2.4 -0.5
H 0.1 2.0 1.2
H 1.3 -1.1 -1.1
H -0.9 -1.8 1.0
H -1.1 -2.5 -0.7

Product (Å), at -27 kcal/mol:
F 1.8 1.4 -0.2
C 0.5 1.7 0.2
C -0.4 0.4 0.3
C 0.2 -0.9 -0.2
C -0.6 -2.0 -0.2
O -1.5 0.5 0.8
H 0.0 2.3 -0.6
H 0.5 2.2 1.1
H 1.2 -0.9 -0.7
H -1.6 -1.9 0.3
H -0.2 -2.9 -0.6

Changing bonds at start, saddle and product (Å; atoms numbered as listed): C5-O6 1.48, 1.96, 2.82